Computed reactions, easiest found (electronic energies, gas phase; reactants and products apart; closed-shell steps only)

reaction, barrier, reaction energy (kJ/mol)
CC/C(C)=C(\Br)C(C)[SiH3] >> Br.CCC(C)=C=C(C)[SiH3]  225 ± 3  +111 ± 3
CC/C(C)=C(\Br)C(C)[SiH3] >> CC[C@H](C)[C@]1(Br)[SiH2][C@H]1C  242 ± 3  +44 ± 3
CC/C(C)=C(\Br)C(C)[SiH3] >> CC[C@H](C)[C@]1(Br)[SiH2][C@@H]1C  252 ± 3  +49 ± 3
CC/C(C)=C(\Br)C(C)[SiH3] >> C=C(CC)/C(Br)=C\C.[SiH4]  276 ± 3  +123 ± 3
CC/C(C)=C(\Br)C(C)[SiH3] >> C.C=C(CC)/C(Br)=C/[SiH3]  322 ± 9  +73 ± 3
CC/C(C)=C(\Br)C(C)[SiH3] >> C.C=C(CC)/C(Br)=C\[SiH3]  342 ± 9  +75 ± 3
C#CCC(=O)OC(C)=O.Oc1ccccc1 >> C=C(CC(=O)OC(C)=O)C1C=CC=CC1=O  140 ± 3  -85 ± 3
C#CCC(=O)OC(C)=O.Oc1ccccc1 >> CC(=O)OC(=O)CC1=C[C@H]2C=C[C@@H]1C(O)=C2  182 ± 3  -24 ± 3
C#CCC(=O)OC(C)=O.Oc1ccccc1 >> C#CC[C@]1(OC(C)=O)O[C@@H]2C=C[C@H]1C(O)=C2  207 ± 3  +114 ± 3
C#CCC(=O)OC(C)=O.Oc1ccccc1 >> CC(=O)OC(=O)C=C=CC1(O)C=CC=CC1  221 ± 3  +34 ± 3
C=CCF.Cl >> CC(Cl)CF  164 ± 2  -92 ± 1
C=CCF.Cl >> C=CCCl.F  169 ± 2  -26 ± 2
C=CCF.Cl >> FCCCCl  178 ± 1  -86 ± 2
OCN1CC1=S >> C=O.SC1=NC1  136 ± 2  +93 ± 2
OCN1CC1=S >> C=NCC(O)=S  195 ± 2  -108 ± 2
OCN1CC1=S >> O/C=N/CC=S  195 ± 2  -101 ± 2
OCN1CC1=S >> O/C=N\CC=S  221 ± 2  -93 ± 2
OCN1CC1=S >> SC12CN1CO2  229 ± 2  +54 ± 2
OCN1CC1=S >> C=O.S=C1CN1  235 ± 2  +82 ± 2
OCN1CC1=S >> OC/N=C/C=S  275 ± 2  -67 ± 2
CC1=C[C@H]2CN[C@@H]12 >> CC1=CNCC=C1  147 ± 9  -157 ± 2
CC1=C[C@H]2CN[C@@H]12 >> CC1=CC(C=N)C1  242 ± 3  -69 ± 2
CC1=C[C@H]2CN[C@@H]12 >> C=N.CC1=CC=C1  245 ± 3  +202 ± 2
CC1=C[C@H]2CN[C@@H]12 >> C=N[C@@H]1C=C[C@H]1C  249 ± 2  -25 ± 2
CC1=C[C@H]2CN[C@@H]12 >> CN1[C@@H]2C=C[C@@]21C  389 ± 9  +86 ± 2
CBC.CC(=O)OC(=O)C[N+](=O)[O-] >> CB(C)OC(C)OC(=O)C[N+](=O)[O-]  36 ± 4  -208 ± 4
CCCF.CNC >> CCCN(C)C.F  246 ± 2  -30 ± 2
C=CN(C)C.FCOc1ccccc1 >> CN(C)[C@H]1C[C@H]2C=C[C@@H]1C=C2OCF  176 ± 4  +36 ± 4
CC#CCF.NN >> C=C=C(C)NN.F  97 ± 2  -55 ± 2
C=COC.N#CCCF >> COC(C)N=C=CCF  171 ± 3  +16 ± 3
C=COC.N#CCCF >> COCCN=C=CCF  225 ± 3  +41 ± 3
C=COC.N#CCCF >> COC1CN=C1CCF  336 ± 9  +20 ± 3
C=COC.N#CCCF >> COCCC(C#N)CF  356 ± 3  -81 ± 3
C[C@H]1[C@H]2C[C@@H](O)[C@]1(O)[C@@H]2O >> C/C=C\CC(O)/C(O)=C/O  279 ± 2  +29 ± 2
C[C@H]1[C@H]2C[C@@H](O)[C@]1(O)[C@@H]2O >> CC[C@H]1C[C@@H](O)C(=O)[C@@H]1O  298 ± 2  -76 ± 2
C[C@H]1[C@H]2C[C@@H](O)[C@]1(O)[C@@H]2O >> C/C=C(\O)C(O)C/C=C\O  300 ± 9  +10 ± 2
C[C@H]1[C@H]2C[C@@H](O)[C@]1(O)[C@@H]2O >> C[C@@H]1C(=O)[C@H](O)C[C@H]1CO  309 ± 2  -74 ± 2
C[C@H]1[C@H]2C[C@@H](O)[C@]1(O)[C@@H]2O >> C[C@@H]1[C@H](C)[C@](O)(C=O)[C@@H]1O  345 ± 2  +2 ± 2
C=C1COC1(Cl)OC(C)C >> CC(C)=O.CC1=C(Cl)OC1  237 ± 3  +50 ± 3
C=C1COC1(Cl)OC(C)C >> C=C=C(Cl)OC(C)C.C=O  253 ± 3  +141 ± 3
C=C1COC1(Cl)OC(C)C >> C=C(COC(C)C)C(=O)Cl  266 ± 3  -96 ± 3